Calculated relative energies of isomers, kcal/mol (electronic energies, gas phase; best shapes found; ±0.6 kcal/mol)

| isomer | energy |
|---|---|
| CN(C=N)CN=C(O)O | 0.0 |
| CN1CNN(C(=O)O)C1 | 9.9 |
| CN1CN2N(C1)C2(O)O | 44.5 |
| CN1C[N-][N+](=C(O)O)C1 | 54.4 |

---

| isomer | energy |
|---|---|
| O=CCC(=O)N=C=S | 0.0 |
| N#CSC(=O)CC=O | 8.4 |
| N#CSC(=O)/C=C/O | 9.2 |
| N#CS/C(O)=C/C=O | 10.6 |

---

| isomer | energy |
|---|---|
| C=C1C[C@@H](O)C[C@@H]1C[Si](C)(C)C | 0.0 |
| CC1=C(C[Si](C)(C)C)CCOC1 | 1.1 |
| C=C(C)C(CC=O)C[Si](C)(C)C | 6.5 |
| C=C1COCCC1C[Si](C)(C)C | 6.9 |
| C=C(C)C(/C=C/O)C[Si](C)(C)C | 13.8 |

---

| isomer | energy |
|---|---|
| CC1(C(=O)Cl)OCC=C(O)S1 | 0.0 |
| CC(S)(OCC=C=O)C(=O)Cl | 12.5 |
| C[C@@]1(C(=O)Cl)OC[C@H]([C]O)S1 | 41.3 |
| CC(S)(OCC#CO)C(=O)Cl | 45.6 |
| CC1(C(=O)Cl)OC[C-]2C(O)[S+]21 | 49.7 |
| C[C@@]1(OCC#CO)S[C@@]1(O)Cl | 57.2 |

---

| isomer | energy |
|---|---|
| C=C(C)/C(F)=C(\[S-])C=[NH2+] | 0.0 |
| C=C(C)/C(F)=C(/[S-])C=[NH2+] | 1.8 |
| C=C(C)[C@@]1(F)C(=S)[C@@H]1N | 23.7 |

---

| isomer | energy |
|---|---|
| CCC(C)(C)N(C)C=O | 0.0 |
| CN1COCC(C)(C)C1 | 14.9 |
| CCC1(C)COCN1C | 20.3 |
| C/C=C(/C)COCNC | 32.6 |
| C/C=C(\C)N(C)COC | 34.4 |
| C=[N+](C)C(C)(CC)C[O-] | 69.6 |